Isomers by computed energy, kJ/mol (gas phase, no zero-point energy; best shapes found; ±2 kJ/mol)

isomer,energy
CS/C=C\C(C)=O,0
[CH2-][S+]1CC=C(C)O1,168
CC#CCS(C)=O,172
C[C-]=C=C[S+](C)O,271
[CH2-][S+](O)CC#CC,297

isomer,energy
S=CC1=NCC=[SiH]C1,0
S=C=C1C[SiH2]C2CN12,22
C=C[SiH2]CC1=NC1=S,25

isomer,energy
C=C[Si@@]1(N)C(=O)[Si@H](F)C[C@H]1N,0
C/C=[Si](\N)C(=O)[SiH](F)CC=N,105
C=C[Si](=N)C(=O)[SiH](F)CCN,150

isomer,energy
C=CC(=O)[SiH](C)Cl,0
C[Si@@H]1C[C@H](Cl)C1=O,137
C[Si](=C=O)CCCl,180